Loss of hydrogen cyanide, calculated (electronic energies, gas phase; products apart; closed-shell steps only; ±0.5 kcal/mol)

(barrier, reaction energy; kcal/mol)
N/N=C\Br>>C#N.NBr  68  13
C=NC(O)C#CC>>C#N.CC=C=CO  43  4
CC1(C#N)OCCC=C1CN>>C#N.CC1=C(CN)C=CCO1  60  23
C=NC1(C#N)BOC1>>C#N.N=C=C1BOC1  55  21
C=NCNC>>C#N.CNC  65  4
N=CCN=N>>C#N.C=NN  42  4